Easiest reactions found, calculated (gas phase, electronic energies; reactants and products apart; ±0.7 kcal/mol)

product, reaction energy, barrier (kcal/mol)

COC(F)(S)/C(Cl)=C(\O)Br
CO/C(S)=C(/Cl)C(=O)Br.F	-1.1	18.1  (loss of hydrogen fluoride)
CO.O=C(Br)/C(Cl)=C(/F)S	5.1	26.1  (loss of methanol)
COC(=S)/C(Cl)=C(\O)Br.F	-3.8	43.0  (loss of hydrogen fluoride)
CO.O/C(Br)=C(/Cl)C(F)=S	6.3	43.8  (loss of methanol)
Br.COC(F)(S)C(Cl)=C=O	13.7	50.2  (loss of hydrogen bromide)

* * *

O=C=Cc1ccco1.c1cc[nH]c1
O=C1[C@@H]2C=C[C@@H](N2)[C@@H]1c1ccco1	-7.0	27.0  ([4+2] cycloaddition)
O=C=CC1=C[C@@H]2[C@H](O1)[C@@H]1C=C[C@H]2N1	7.6	36.1  ([4+2] cycloaddition)
O=C=CC1=C[C@@H]([C@H]2C=CC=N2)CO1	6.1	46.0  (addition)
O=C=Cc1ccc(C2C=CCN2)o1	2.8	56.3  (addition)
O=C=Cc1cc(C2C=CCN2)co1	4.3	64.2  (addition)

* * *

CC(O)(F)SCC(O)=S
CC(O)(F)SCC(=O)S	-2.3	34.2  ([1,3] hydrogen shift)
CC(=O)SCC(O)=S.F	1.4	37.8  (loss of hydrogen fluoride)
C[C@@]1(F)O[C@](O)(S)CS1	0.9	40.8
CC(=O)F.OC(=S)CS	3.8	45.8
C[C@@]1(F)O[C@@](O)(S)CS1	1.1	51.6
CC1(F)OC(=S)CS1.O	8.0	57.6  (loss of water)
C=C(O)SCC(O)=S.F	20.6	59.4  (loss of hydrogen fluoride)

* * *

O=C=Cc1ccco1.Oc1ccccc1
O=C1C=CC=CC1C(=O)Cc1ccco1	-8.4	30.7  (addition)